Isomers, calculated energies in kJ/mol (gas phase, no zero-point energy; best shapes found; machine-learned potential, ±2 kJ/mol)

N=C=CC(=O)CCO < OCCc1ccno1 < C1=NOC2(C1)CCO2 < O[C@@H]1C[C@]12C=CNO2
0, 24, 121, 224

NC(=O)CC(F)(F)F < N=C(O)CC(F)(F)F < NC(=O)C(F)(F)CF < N/C(O)=C\C(F)(F)F
0, 49, 73, 86

CC(=O)C1CCSC1 < C=CCCSC(C)=O ≈ CC1=C(CO)CCS1 < C=C1SCCC1CO < C[C@@]12OC[C@@H]1CCS2 < CC(=S)C1CCOC1 < C=C1OCC1CCS
0, 47, 47, 54, 73, 90, 164

N=C=CC(=O)F < Fc1ccno1 < F[C@]12ON3[C@H]1[C@@H]32
0, 95, 492

CC[N+]1=CO[BH2-]C(C)C1=O < BC(C)C(=O)N(C=O)CC < B/C(C)=C(\O)N(C=O)CC < BC(C)(C=O)/C(O)=N/CC
0, 89, 118, 179

O=C/C(Br)=N/F < FC1ON=C1Br < FN1OC=C1Br
0, 30, 260